Lowest calculated barriers found (gas phase, electronic energies; reactants and products apart; machine-learned potential)

CSC(C)(Cl)Cl.N=C/C(O)=C\S

| product | barrier (kcal/mol) | reaction energy (kcal/mol) | kind |
|---|---|---|---|
| CSC(C)(Cl)Cl.N=CC(=O)CS | 51 ± 1 | -2 ± 1 | hydrogen shift, carried by another molecule |

NC/C(Cl)=C\CCP

| product | barrier (kcal/mol) | reaction energy (kcal/mol) | kind |
|---|---|---|---|
| C=CC(Cl)CN.C=P | 46 ± 1 | 25 ± 1 |  |
| C=C(Cl)/C=C/CP.N | 55 ± 1 | 10 ± 1 | loss of ammonia |
| C=C(Cl)C(N)CCP | 75 ± 2 | -1 ± 1 | [1,3] shift of a group |
| C=C/C=C(/Cl)CN.P | 76 ± 1 | 21 ± 1 |  |
| NCC1(Cl)CCCP1 | 79 ± 1 | -22 ± 1 |  |
| PCCCC1(Cl)CN1 | 82 ± 1 | 10 ± 1 |  |

COC(=O)[SiH2]C#CC(C)C

| product | barrier (kcal/mol) | reaction energy (kcal/mol) | kind |
|---|---|---|---|
| CO[SiH2]C#CC(C)C.[C-]#[O+] | 32 ± 1 | -13 ± 1 | loss of carbon monoxide |
| CO/C(O)=[SiH]\C#CC(C)C | 62 ± 1 | 39 ± 1 | [1,3] hydrogen shift |
| CC(C)C#C[SiH]=C=O.CO | 69 ± 1 | 44 ± 1 | loss of methanol |
| COC(=O)[SiH2]/C=C1/CC1C | 105 ± 1 | 12 ± 1 |  |